Isomers by computed energy, kcal/mol (gas phase, electronic energies; best shapes found; machine-learned potential, ±0.6 kcal/mol)

isomer,energy
O=C1NC(O)C/C1=C/S,0
OC1=C(C=S)CC(O)N1,6
OC1=NC(O)C/C1=C\S,12
N=C(O)/C(C=S)=C\CO,35
OC1C/C(=C\[S-])C([OH2+])=N1,83

isomer,energy
C/C(CC(N)=O)=N\S,0
C/C(CC(=N)O)=N\S,12
C/C(=C\C(=N)O)NS,17